Computed reactions, easiest found (gas phase, electronic energies; relative to separate molecules; ±0.02 eV)

From CN=[N+]=[N-].SC1CO1

| product | barrier (eV) | reaction energy (eV) | kind |
|---|---|---|---|
| C/N=[N+](\S)[N-]CC=O | 1.77 | -0.08 |  |